Computed reactions and barriers (electronic energies, gas phase; products apart; machine-learned potential)

C=[C:1]1N=C[CH:2]1CF → C=[C:1]=N/C=[CH:2]\CF (ring opening): broken C1–C2; Ea = 39 ± 1 kcal/mol, ΔE 0 ± 1 kcal/mol

C=C1N=C[CH:1]1[CH2:2][F:3] → C=C1N=C[C:1]1=[CH2:2].[FH:3] (loss of hydrogen fluoride): broken C1–H4, C2–F3; formed F3–H4; Ea = 64 ± 1 kcal/mol, ΔE 12 ± 1 kcal/mol

C=C1N=[CH:1][CH:2]1CF → C=C([N+]#[C-:1])[CH2:2]CF (rearrangement): broken C1–C2, C1–H3; formed C2–H3; Ea = 72 ± 1 kcal/mol, ΔE -9 ± 1 kcal/mol

C=C1N=[CH:1][CH:2]1[CH2:3][F:4] → C=C(/N=[CH:1]\[F:4])[CH:2]=[CH2:3] (rearrangement): broken C1–C2, C3–F4; formed C1–F4; Ea = 74 ± 1 kcal/mol, ΔE -15 ± 1 kcal/mol

FC[CH:2]1C=NC1=[CH2:1] → FC[C:2]1=CN=C1[CH3:1] ([1,5] hydrogen shift): broken C2–H3; formed C1–H3; Ea = 84 ± 1 kcal/mol, ΔE 27 ± 1 kcal/mol

F[CH2:3][CH:2]1C=NC1=[CH2:1] → F[CH2:3][CH2:1]C1=NC=[CH:2]1 ([1,5] shift of a group): broken C2–C3; formed C1–C3; Ea = 91 ± 2 kcal/mol, ΔE 30 ± 1 kcal/mol